Computed reactions and their energies (electronic energies, gas phase; products apart; closed-shell steps only; machine-learned potential, ±2 kJ/mol)

CC1CSC(S)=NO1

| product | reaction energy (kJ/mol) | kind |
|---|---|---|
| CC1CSC(=S)NO1 | -16 | [1,3] hydrogen shift |
| CC(=O)CSC(=N)S | -138 |  |
| C=CC.O=NC(=S)S | 194 | retro-[4+2] cycloaddition |
| C=CCS/C(S)=N\O | 63 |  |
| C=CCSC(S)N=O | 135 |  |
| CC1CC(SS)=NO1 | -22 |  |

---

C/C=C1\C=NCC1

| product | reaction energy (kJ/mol) | kind |
|---|---|---|
| CCC1=CN=CC1 | -5 | [1,5] hydrogen shift |
| C/C=C1\[C]NCC1 | 134 | [1,2] hydrogen shift |
| C=CC1=CNCC1 | 20 | [1,5] hydrogen shift |
| CC=C=C/N=C\C | 141 |  |

---

COC(=O)CC(=O)OC(=O)CCCO

| product | reaction energy (kJ/mol) | kind |
|---|---|---|
| COC(=O)CC(=O)O.O=C=CCCO | 105 |  |
| CO/C(O)=C/C(=O)OC(=O)CCCO | 33 | [1,3] hydrogen shift |
| COC(=O)/C=C(\O)OC(=O)CCCO | 19 | [1,3] hydrogen shift |
| C=O.CCC(=O)OC(=O)CC(=O)OC | 79 | loss of formaldehyde |
| COCC(=O)OC(=O)CCCO.[C-]#[O+] | 115 | loss of carbon monoxide |

---

C=C(N)C(C)(CC)C(=S)NC

| product | reaction energy (kJ/mol) | kind |
|---|---|---|
| CC[C@]1(C)C(=S)N(C)[C@]1(C)N | -4 |  |
| C=C(N)C(C)(CC)/C(S)=N\C | 84 | [1,3] hydrogen shift |
| CC[C@]1(C)C(=N)C[C@@]1(S)NC | 92 |  |
| C=C=N.CC/C(C)=C(\S)NC | 211 |  |
| C#CN.CC/C(C)=C(/S)NC | 273 |  |
| C=C(N)C(C)CC.CN=C=S | 75 |  |